Computed reactions, easiest found (electronic energies, gas phase; products apart; machine-learned potential, ±3 kJ/mol)

reaction, barrier, reaction energy (kJ/mol)
BCC1(C[SiH3])C=CCCO1 >> [SiH3]C[C@]12CB[C@H](CCO1)C2  106  -79
BCC1(C[SiH3])C=CCCO1 >> B/C=C(\C=C/CCO)C[SiH3]  220  +55
BCC1(C[SiH3])C=CCCO1 >> B=C.[SiH3]CC1=CCCCO1  271  +152
BCC1(C[SiH3])C=CCCO1 >> BCC1=CCCCO1.C=[SiH2]  282  +169